Calculated reactions, lowest barriers found (gas phase, electronic energies; products apart; closed-shell steps only; from a machine-learned potential)

{"reactant": "FC(F)(F)OCCC1CC1", "reactions_kcal_mol": [{"product": "C=CC1CC1.OC(F)(F)F", "barrier": 64, "reaction_energy": 15, "error": 1}, {"product": "C=CCCCOC(F)(F)F", "barrier": 71, "reaction_energy": -6, "error": 2}, {"product": "C=C(C)CCOC(F)(F)F", "barrier": 71, "reaction_energy": -8, "error": 2}, {"product": "C/C=C/CCOC(F)(F)F", "barrier": 71, "reaction_energy": -7, "error": 2}, {"product": "CC/C=C/COC(F)(F)F", "barrier": 80, "reaction_energy": -6, "error": 2}, {"product": "C=C1CC1.C=O.FC(F)F", "barrier": 121, "reaction_energy": 59, "error": 1}]}

{"reactant": "NC1CC(=S)C1=C=O", "reactions_kcal_mol": [{"product": "N=CCC(S)=C=C=O", "barrier": 29, "reaction_energy": 10, "error": 1}, {"product": "N=CCC(=S)C=C=O", "barrier": 31, "reaction_energy": -9, "error": 1}, {"product": "C=C(S)C(=C=O)C=N", "barrier": 36, "reaction_energy": -2, "error": 1}, {"product": "N=CCC(=S)C#CO", "barrier": 43, "reaction_energy": 28, "error": 1}, {"product": "[NH3+]C1C=C([S-])C1=C=O", "barrier": 58, "reaction_energy": 42, "error": 1, "type": "[1,3] hydrogen shift"}, {"product": "CC(=S)C(=C=O)C=N", "barrier": 92, "reaction_energy": -11, "error": 1}]}

{"reactant": "C=C(O)C(C)C(=O)C=O", "reactions_kcal_mol": [{"product": "C[C@@H]1C(=O)C[C@@H](O)C1=O", "barrier": 28, "reaction_energy": -22, "error": 1}, {"product": "C/C=C(/O)C=O.C=C=O", "barrier": 38, "reaction_energy": 18, "error": 1, "type": "loss of ketene"}, {"product": "CC1=C(O)CC(O)C1=O", "barrier": 53, "reaction_energy": -24, "error": 1}, {"product": "C/C=C(/O)COC=C=O", "barrier": 59, "reaction_energy": 32, "error": 1, "type": "[3,3] sigmatropic shift"}, {"product": "CC(=O)C(C)C(=O)C=O", "barrier": 59, "reaction_energy": -12, "error": 1, "type": "[1,3] hydrogen shift"}, {"product": "C=C(O)/C(C)=C(\\O)C=O", "barrier": 72, "reaction_energy": 0, "error": 1, "type": "[1,3] hydrogen shift"}]}